Partners for COCC(C)=O: lowest computed barriers found (electronic energies, gas phase; relative to the pair in contact; products in contact)

- hydroxide → CO/C=C(/C)[O-].O (barrier 0.21 ± 0.01 eV, reaction energy -0.70 ± 0.01 eV)
- acetaldehyde enolate → C=C([O-])COC.C=CO (barrier 0.38 ± 0.02 eV, reaction energy 0.25 ± 0.02 eV)
- acetylium → CO[C@@H]1[O+]=C(C)O[C@@H]1C (barrier 0.77 ± 0.02 eV, reaction energy -0.93 ± 0.02 eV)
- nitronium → C/[O+]=C(/C)CO[N+](=O)[O-] (barrier 1.86 ± 0.03 eV, reaction energy -0.04 ± 0.03 eV)
- chloride → CC(=O)C[O-].CCl (barrier 2.02 ± 0.02 eV, reaction energy 1.82 ± 0.02 eV)